Calculated reactions, lowest barriers found (gas phase, electronic energies; reactants and products apart)

Start: NC#CPC#CC(=O)Cl

| product | barrier (kcal/mol) | reaction energy (kcal/mol) | kind |
|---|---|---|---|
| NC#CPC1=C(Cl)C1=O | 39 ± 1 | 14 ± 1 |  |
| [NH+]#CC1=[PH]=C1/C=C(\[O-])Cl | 42 ± 1 | -15 ± 1 |  |
| NC#CP1=CC=1C(=O)Cl | 44 ± 1 | -2 ± 1 |  |
| [NH2+]=C=C=PC=C=C([O-])Cl | 46 ± 1 | 27 ± 2 | [1,2] hydrogen shift |
| NC1=C2PC2=C=C(Cl)O1 | 57 ± 1 | 34 ± 1 |  |
| C#CC(=O)Cl.N=C=C=P | 62 ± 1 | 31 ± 1 |  |
| N=C=CPC#CC(=O)Cl | 77 ± 1 | -11 ± 1 |  |

---

Start: C=C(O)C#CN.CC=C=CC

| product | barrier (kcal/mol) | reaction energy (kcal/mol) | kind |
|---|---|---|---|
| C=C(C#CN)O/C(=C/C)CC | 51 ± 1 | -27 ± 1 | addition |
| C=C(C#CN)OC(C)/C=C\C | 51 ± 1 | -26 ± 1 | addition |

---

Start: C=C=CBC=O.C=CC1=C(S)C1

| product | barrier (kcal/mol) | reaction energy (kcal/mol) | kind |
|---|---|---|---|
| C=C1[C@@H](BC=O)CC=C2C[C@]12S | 14 ± 1 | -46 ± 1 | [4+2] cycloaddition |
| C=CC1(/C(C)=C\BC=O)CC1=S | 35 ± 1 | -46 ± 1 | addition |

---

Start: Br/C=C1\OCS1

| product | barrier (kcal/mol) | reaction energy (kcal/mol) | kind |
|---|---|---|---|
| C=[O+]/C([S-])=C\Br | 38 ± 2 | 32 ± 1 | ring opening |
| C=[S+]/C([O-])=C/Br | 43 ± 1 | 14 ± 1 | ring opening |
| BrCC1=[S+][CH-]O1 | 80 ± 1 | 26 ± 1 | [1,4] hydrogen shift |